[1,4] shift of a group: 12 computed examples (gas phase, electronic energies; closed-shell steps only; ±0.7 kcal/mol)

barrier, reaction energy in kcal/mol
C=C1CON2C(=C)C12>>C=C1CCC2=[N+]([O-])C12  62.7  12.2
C=CCC(=O)C=[N+]=[N-]>>C=CC/N=N\C=C=O  65.9  27.2
[N-]=[N+]=CC(=O)Cc1ccco1>>O=C=C/N=N\Cc1ccco1  66.7  28.7
C#CCC(=O)C=[N+]=[N-]>>C#CC/N=N\C=C=O  67.2  29.3
CS(=O)(=O)CC(=O)C=[N+]=[N-]>>CS(=O)(=O)C/N=N\C=C=O  68.9  30.3
C[Si](C)(C)CC(=O)C=[N+]=[N-]>>C[Si](C)(C)C/N=N\C=C=O  69.3  31.4
C#CCCC(=O)C=[N+]=[N-]>>C#CCC/N=N\C=C=O  70.4  26.8
[N-]=[N+]=CC(=O)CC(F)F>>O=C=C/N=N\CC(F)F  70.8  29.5
COCCC(=O)C=[N+]=[N-]>>COCC/N=N\C=C=O  71.8  27.6
[N-]=[N+]=CC(=O)Cc1ccc(F)cc1>>O=C=C/N=N\Cc1ccc(F)cc1  72.0  28.2
CC#CCC(=O)C=[N+]=[N-]>>CC#CC/N=N\C=C=O  72.6  29.0
C=CCCC(=O)C=[N+]=[N-]>>C=CCC/N=N\C=C=O  72.6  27.2